Calculated reaction energies (gas phase, electronic energies; products apart; from a machine-learned potential, ±0.8 kcal/mol)

{
  "reactant": "C#CC(=O)N(C)/C(C)=C/N",
  "reactions_kcal_mol": [
    {
      "product": "C/N=C(\\C)C(N)C=C=C=O",
      "reaction_energy": 10.3,
      "type": "[3,3] sigmatropic shift"
    },
    {
      "product": "C=C1C(=O)N(C)C(=C)C1N",
      "reaction_energy": -40.7
    }
  ]
}


{
  "reactant": "CCC(CC)(C(=N)O)C(C)N",
  "reactions_kcal_mol": [
    {
      "product": "CCC(CC)(C(N)=O)C(C)N",
      "reaction_energy": -17.1,
      "type": "[1,3] hydrogen shift"
    },
    {
      "product": "CCC(C#N)(CC)C(C)N.O",
      "reaction_energy": 0.7,
      "type": "loss of water"
    },
    {
      "product": "C=CC(CC)(CC)C(=N)O.N",
      "reaction_energy": 16.0,
      "type": "loss of ammonia"
    }
  ]
}